Computed barriers for different R in [R]C=CB(O)O (gas phase, electronic energies; closed-shell steps only; lowest routes found; ±0.5 kcal/mol)

R = chloro: OB(O)/C=C/Cl → OB1OC1CCl

| R | barrier (kcal/mol) | reaction energy (kcal/mol) |
|---|---|---|
| silyl | 71.1 | 29.7 |
| trimethylsilyl | 74.1 | 30.4 |
| fluoromethyl | 74.3 | 32.0 |
| formyl | 74.5 | 32.0 |
| chloromethyl | 74.8 | 32.9 |
| dimethylphosphino | 75.0 | 31.1 |
| aminomethyl | 75.8 | 31.5 |
| trifluoromethyl | 76.0 | 31.0 |
| difluoromethyl | 76.0 | 31.0 |
| methoxycarbonyl | 76.9 | 31.7 |
| 2-hydroxyethyl | 77.0 | 32.9 |
| chloro | 77.3 | 33.4 |
| acetoxy | 77.5 | 33.1 |
| hydroxy | 78.8 | 40.0 |
| methylthio | 79.2 | 35.8 |